Easiest reactions found, calculated (gas phase, no zero-point energy; products apart; closed-shell steps only)

product, reaction energy, barrier (kcal/mol)

C=C(C)C#CC(=S)OC
C=C(C)C=C=C=S.C=O	20.3 ± 0.7	59.0 ± 0.6
COC(S)=C=C1C=C1C	48.6 ± 0.6	78.0 ± 0.7
C=C1CC1=C=C(S)OC	44.6 ± 0.7	78.6 ± 0.7

O=C1OC(Cl)=NP2CC2O1
C=C/P=N\C(=O)Cl.O=C=O	-23.0 ± 0.7	38.9 ± 0.7
O=CCp1nc(Cl)oc1=O	-21.1 ± 0.7	45.7 ± 0.9
O=C1O[C@H]2C[C@](Cl)(N=P2)O1	-12.2 ± 0.7	48.4 ± 2.1
O=C(Cl)/N=P\C1CC(=O)O1	-6.5 ± 0.7	51.0 ± 0.8
O=C(O)O/C(Cl)=N\P1C=C1	9.2 ± 0.7	54.8 ± 0.7

Cc1csc(C)c1N
C=C=C(N)/C(C)=C\S	52.5 ± 0.6	96.5 ± 0.6
C=C=C(N)C(C)C=S	53.5 ± 0.6	122.8 ± 0.6

CC[C@](C)(Cl)[C@H](CO)NC
C=C(CC)C(CO)NC.Cl	19.7 ± 0.7	43.0 ± 0.7
C/C=C(/C)C(CO)NC.Cl	20.9 ± 0.7	52.6 ± 0.7
C=C(NC)C(C)(Cl)CC.O	4.7 ± 0.7	77.3 ± 0.7
C=O.CCC(C)(Cl)CNC	18.4 ± 0.7	93.6 ± 0.7

C=NC1(CC)CSC1
CCC1=NCCSC1	-19.9 ± 0.6	54.4 ± 2.1
C=C.CN=C1CSC1	24.2 ± 0.6	55.5 ± 0.6
C=NC(=C)CC.C=S	28.4 ± 0.6	62.9 ± 2.1
C=NCC1(CC)CS1	-1.2 ± 0.6	74.5 ± 2.1
C1CNC2(C1)CSC2	-11.9 ± 0.6	92.8 ± 0.6

C/C=C1/C=NC=N1
C=Cc1cnc[nH]1	-10.8 ± 0.5	44.8 ± 0.5

COc1ccc(-c2cccc([O-])c2)cc1
COc1ccc(-c2[c-]c(O)ccc2)cc1	35.0 ± 0.6	54.6 ± 0.6
COc1ccc(-c2c[c-]cc(O)c2)cc1	48.5 ± 0.6	144.0 ± 0.7

N#CC1SCN1O
C=NO.N#CC=S	12.6 ± 0.5	38.3 ± 2.1
N=C=CSCN=O	24.9 ± 0.5	44.9 ± 0.5
N#CC1SN1CO	-19.6 ± 0.5	50.2 ± 0.6
N#CC(O)N1CS1	-20.6 ± 0.5	52.6 ± 0.6
N#CC1N=CS1.O	-24.5 ± 0.5	64.9 ± 0.5
N#C[CH-][SH+]CN=O	50.1 ± 0.5	67.4 ± 0.5
N=C1ON2CSC12	11.9 ± 0.5	82.6 ± 0.6
CSC(C#N)N=O	2.1 ± 0.5	101.5 ± 0.6